Isomers by computed energy, kcal/mol (electronic energies, gas phase; best shapes found; ±0.5 kcal/mol)

N#CCCB(O)O < N=C1CCB(O)O1 < OB1CCC(O)=N1 < OB(O)N=C1CC1 < N=C=CCB(O)O < N=C1CC1B(O)O < OB1CCC=NO1 < OB(O)CC1C=N1 < [NH+]#CCCB([O-])O
0, 3, 12, 28, 29, 37, 43, 46, 73